Calculated reactions (gas phase, no zero-point energy; ±0.6 kcal/mol)

reaction, barrier (kcal/mol)
C=C1CNCC(Cl)C1 >> C=C1C=CCNC1.Cl  54.4
C=C1CNCC(Cl)C1 >> C=C(C)CC(Cl)C=N  59.5
C=C1CNCC(Cl)C1 >> C=C1CC=CNC1.Cl  61.5
C=C1CNCC(Cl)C1 >> C[C@@]12C[C@@H](Cl)CN1C2  82.6
C=C1CNCC(Cl)C1 >> C[C@@]12CN[C@@H]1[C@H](Cl)C2  102.0